Loss of acetaldehyde, calculated (gas phase, electronic energies; products apart; closed-shell steps only; ±0.6 kcal/mol)

(barrier, reaction energy; kcal/mol)
- C[C@@H]1OC[C@@H](C)O1 → CC(C)=O.CC=O: 83, +5
- CCOC(C)(C#CS)CC → CC=O.CCC(C)=C=CS: 46, +3
- C=COC1(O)CO1 → CC=O.O=C1CO1: 38, -1
- CCOP(O)C(C)C → CC(C)PO.CC=O: 71, +34
- C[C@@H]1OC[C@@H](C)O1 → CC1CO1.CC=O: 83, +34
- C[C@@H](O)OC(=S)[C@@H](C)Br → CC(Br)C(=O)S.CC=O: 21, +13
- CC[C@@H](S)NC[C@@H](C)O → CC=O.CCC(S)NC: 94, +17
- C[C@@H](O)OC(=S)[C@@H](C)Br → CC(Br)C(O)=S.CC=O: 63, +15